Addition, calculated (gas phase, no zero-point energy; relative to separate molecules; closed-shell steps only)

reaction energy in kcal/mol
COC(Cl)C=O.CSC=O>>CO/C(Cl)=C/OC(O)SC  8.0 ± 0.7
C=NC[SiH2]N.O=CN=O>>C=NC[SiH](N)O/C=N\O  -74.1 ± 2.1
C=C(O)C(=C)Cl.C=CC(=O)CO>>C=C=C(CO)OC(C)(O)C(=C)Cl  9.6 ± 0.8
C=C1CCC1=O.N=C=C1CN1>>N#C[C@]1(C[C@H]2CCC2=O)CN1  -67.2 ± 0.8
CC1N=CCN1.CNS[SiH2]O>>CNS[SiH2]O[C@H]1CN[C@H](C)N1  -9.4 ± 0.8
C=C1CC1(C)Cl.CCC(O)=C=N>>CC[C@](O)(C#N)C[C@H]1C[C@]1(C)Cl  -66.6 ± 0.8
CN1N=NS1.O=C=C(S)NO>>CN1SNN1C(=O)C(=S)NO  -20.4 ± 0.8
CS/C=C\F.OC1=COCP1>>CSC[C@H](F)[C@@H]1OCPC1=O  -37.9 ± 0.8
C=C/C=C/O.NCBC#CO>>[NH3+]C[BH-]=C=C(O)C/C=C/C=O  -15.9 ± 0.8
C=NC(O)NS.CNCC(C)=O>>C=N[C@H](NS)O[C@@](C)(O)CNC  -5.4 ± 0.8
C#CN(C)N=C.C=C1CC1F>>C=NN(C)[C]C/C=C1\CC1F  -7.8 ± 0.8
CS/C(C)=C/O.S=c1cnoo1>>CS[C@](C)(C=O)S[C@@H]1C=NOO1  -10.7 ± 0.8
C=CCNSC.CCSC(=N)Cl>>CCS/C(Cl)=N\C(C)CNSC  -18.9 ± 0.8